Easiest reactions found, calculated (gas phase, electronic energies; products apart)

NC1(/C(Cl)=N\O)CC1(O)O

| product | barrier (eV) | reaction energy (eV) | kind |
|---|---|---|---|
| N/C(CC(=O)O)=C(\Cl)NO | 0.86 ± 0.03 | -1.25 ± 0.03 |  |
| CC(O)(O)/C(N)=C(\Cl)N=O | 1.58 ± 0.03 | -0.41 ± 0.03 |  |
| N/C(CC(=O)O)=C(/Cl)NO | 1.59 ± 0.03 | -1.30 ± 0.03 |  |
| N/C(CC(O)O)=C(/Cl)N=O | 1.84 ± 0.03 | -0.46 ± 0.03 |  |
| NC1(/C(Cl)=N\O)CC1=O.O | 2.17 ± 0.03 | 0.99 ± 0.03 | loss of water |
| CC(N)(C(=O)O)/C(Cl)=N\O | 2.39 ± 0.03 | -1.42 ± 0.03 |  |

CN=C=C(F)N=C=C=CCS

| product | barrier (eV) | reaction energy (eV) | kind |
|---|---|---|---|
| C[N+]#C/C(F)=N/C#CCC[S-] | 1.90 ± 0.09 | 1.22 ± 0.09 | [1,3] hydrogen shift |

C/C=N/C(O)(F)NC

| product | barrier (eV) | reaction energy (eV) | kind |
|---|---|---|---|
| C/C=N/C(=O)NC.F | 0.73 ± 0.02 | -0.35 ± 0.02 | loss of hydrogen fluoride |
| C/C=N/C(=O)F.CN | 1.49 ± 0.02 | 0.38 ± 0.02 | loss of methylamine |
| C=N.CC/N=C(/O)F | 1.93 ± 0.02 | 0.93 ± 0.02 |  |
| C=N.CC/N=C(\O)F | 1.95 ± 0.02 | 1.07 ± 0.02 |  |